Lowest calculated barriers found (electronic energies, gas phase; products apart; closed-shell steps only)

Reactions of C=C(C=N)O/C(C)=C/C(C)=O
1. C=C=CC(C)=O.CC(=O)C=N; ΔE = +18.1 ± 0.8 kcal/mol; Ea = 58.6 ± 0.8 kcal/mol
2. CC#CC(C)=O.CC(=O)C=N; ΔE = +19.5 ± 0.8 kcal/mol; Ea = 59.5 ± 0.8 kcal/mol
3. CC(=O)/C=C(\C)OC1(C)C=N1; ΔE = +17.0 ± 0.8 kcal/mol; Ea = 65.1 ± 2.1 kcal/mol